Easiest reactions found, calculated (electronic energies, gas phase; products apart, ions in contact; closed-shell steps only; ±0.5 kcal/mol)

reaction, reaction energy, barrier (kcal/mol)
C#CCCC(Br)Br>>Br.C#CC/C=C\Br  20  58
C#CCCC(Br)Br>>C=C(Br)Br.C=C=C  28  63
C#CCCC(Br)Br>>C=C1CCC1(Br)Br  -8  95
FC(F)(F)OCCC(Br)CCl>>Br.FC(F)(F)OCC/C=C/Cl  22  63
FC(F)(F)OCCC(Br)CCl>>C=C(Br)CCOC(F)(F)F.Cl  19  67
NC(Br)CCBr>>[Br-].[NH2+]=CCCBr  12  24
NC(Br)CCBr>>Br.C=CC(N)Br  22  60
NC(Br)CCBr>>Br.N/C=C\CBr  20  71
NC(Br)CCBr>>Br.N/C=C/CBr  22  73
NC(Br)CCBr>>CCBr.N=CBr  23  110